Easiest reactions found, calculated (gas phase, electronic energies; relative to separate molecules; ±0.02 eV)

Reactant: C=C/C=C/C(F)F.F
Product: CC(F)/C=C/C(F)F
Barrier: 2.16 eV
Reaction energy: -0.50 eV

Reactant: C=C/C=C/C(F)F.F
Product: C=CC(F)CC(F)F
Barrier: 2.17 eV
Reaction energy: -0.49 eV

Reactant: C=C/C=C/C(F)F.F
Product: C/C=C\C(F)C(F)F
Barrier: 2.26 eV
Reaction energy: -0.37 eV

Reactant: C=C/C=C/C(F)F.F
Product: FC/C=C\CC(F)F
Barrier: 2.30 eV
Reaction energy: -0.34 eV

Reactant: C=C/C=C/C(F)F.F
Product: C=CCC(F)C(F)F
Barrier: 2.43 eV
Reaction energy: -0.38 eV

Reactant: C=C/C=C/C(F)F.F
Product: C/C=C/C(F)C(F)F
Barrier: 2.93 eV
Reaction energy: -0.43 eV